Easiest reactions found, calculated (gas phase, no zero-point energy; relative to separate molecules)

CSCOCCl.S=CN1OP1

| product | barrier (eV) | reaction energy (eV) | kind |
|---|---|---|---|
| CSC[O+](CCl)[PH]([O-])=NC=S | 0.39 ± 0.09 | -3.02 ± 0.03 |  |